Lowest calculated barriers found (electronic energies, gas phase; reactants and products apart)

Start: C=C1C=CCO1.O=C1COC/C1=[NH+]/S[O-]

| product | barrier (kcal/mol) | reaction energy (kcal/mol) | kind |
|---|---|---|---|
| O=C1COCC12CC1(C=CCO1)S(=O)N2 | 10.9 ± 1.1 | -42.0 ± 1.1 | [3+2] cycloaddition |

Start: C/C(N)=N\C(C)S

| product | barrier (kcal/mol) | reaction energy (kcal/mol) | kind |
|---|---|---|---|
| C/C(N)=[NH+]\C(C)[S-] | 30.1 ± 0.5 | +19.3 ± 0.5 | [1,3] hydrogen shift |

Start: CS[C@@](C)(S)[C@@H](C)C#CCl

| product | barrier (kcal/mol) | reaction energy (kcal/mol) | kind |
|---|---|---|---|
| CC(=S)C(C)C#CCl.CS | 38.2 ± 0.7 | +19.1 ± 0.7 | loss of methanethiol |
| CC=C=CCl.CSC(C)=S | 44.0 ± 0.7 | +4.4 ± 0.7 |  |
| CS/C(C)=C(\C)C#CCl.S | 55.7 ± 0.7 | +13.6 ± 0.7 | loss of hydrogen sulfide |
| C=C(SC)C(C)C#CCl.S | 58.6 ± 0.7 | +21.7 ± 0.7 | loss of hydrogen sulfide |
| C=C(S)SC.CC=C=CCl | 59.6 ± 0.7 | +16.8 ± 0.7 |  |